Computed reactions and their energies (gas phase, no zero-point energy; products apart; machine-learned potential, ±0.6 kcal/mol)

reactant: CS[C@H](Cl)S[C@@H](C)N
product: CC=N.CSC(S)Cl
reaction energy: 19.4 kcal/mol

reactant: CS[C@H](Cl)S[C@@H](C)N
product: C=CN.CSC(S)Cl
reaction energy: 22.4 kcal/mol

reactant: CS[C@H](Cl)S[C@@H](C)N
product: C=CSC(Cl)SC.N
reaction energy: 18.5 kcal/mol

reactant: CS[C@H](Cl)S[C@@H](C)N
product: C[C@@H](N)SS[C@H](C)Cl
reaction energy: -11.9 kcal/mol

---

reactant: C=C=NC(O)=C=C(C)F
product: CC(F)(C#CO)CC#N
reaction energy: -20.8 kcal/mol

reactant: C=C=NC(O)=C=C(C)F
product: C=C=NC(=O)C#CC.F
reaction energy: -3.2 kcal/mol

reactant: C=C=NC(O)=C=C(C)F
product: CC#N.CC(F)=C=C=O
reaction energy: -22.4 kcal/mol

reactant: C=C=NC(O)=C=C(C)F
product: C=C=NC(=O)/C=C(\C)F
reaction energy: -32.7 kcal/mol

reactant: C=C=NC(O)=C=C(C)F
product: C=C=N.CC(F)=C=C=O
reaction energy: 5.5 kcal/mol